Calculated reaction path (gas phase, electronic energies; ±0.8 kcal/mol)

O\C=C/C=C/C=C/c1cccs1 → O=C/C=C\C/C=C/c1cccs1 ([1,5] hydrogen shift)

Reactant (Å):
C -0.097 -0.153 -0.825
C 0.048 -0.587 0.441
C 0.102 0.286 1.605
C -0.534 1.473 1.706
C -0.416 2.407 2.818
C 0.715 2.674 3.490
C -0.197 -1.014 -1.989
C -0.368 -2.377 -2.070
C -0.393 -2.853 -3.404
C -0.250 -1.850 -4.324
S -0.081 -0.329 -3.566
O 1.934 2.134 3.261
H -0.115 0.916 -1.010
H 0.161 -1.650 0.623
H 0.654 -0.088 2.462
H -1.204 1.760 0.903
H -1.284 2.990 3.090
H 0.746 3.405 4.285
H -0.486 -3.010 -1.203
H -0.522 -3.890 -3.672
H -0.243 -1.928 -5.397
H 1.873 1.570 2.482

Transition state (Å), 25.6 kcal/mol above it:
C -0.042 -0.094 -0.675
C 0.197 -0.578 0.556
C 0.171 0.243 1.771
C -0.778 1.298 1.886
C -0.613 2.365 2.758
C 0.687 2.631 3.207
C -0.079 -0.902 -1.884
C -0.212 -2.263 -2.028
C -0.181 -2.684 -3.382
C -0.036 -1.640 -4.253
S 0.070 -0.147 -3.426
O 1.654 1.816 3.072
H -0.203 0.972 -0.799
H 0.448 -1.627 0.668
H 0.360 -0.302 2.695
H -1.580 1.350 1.153
H -1.355 3.142 2.834
H 0.927 3.631 3.567
H -0.349 -2.932 -1.191
H -0.275 -3.711 -3.698
H 0.010 -1.671 -5.328
H 1.219 0.991 2.200

Product (Å), at -1.2 kcal/mol:
C -0.218 -0.181 -0.483
C 0.076 -0.729 0.701
C 0.047 -0.004 2.016
C -0.713 1.281 1.969
C -0.285 2.501 2.325
C 1.058 2.845 2.831
C -0.180 -0.892 -1.755
C -0.097 -2.240 -2.013
C -0.069 -2.540 -3.398
C -0.136 -1.419 -4.179
S -0.231 -0.003 -3.229
O 1.893 2.062 3.233
H -0.494 0.867 -0.529
H 0.391 -1.766 0.741
H -0.436 -0.650 2.755
H -1.727 1.204 1.589
H -0.957 3.343 2.212
H 1.280 3.926 2.829
H -0.073 -2.988 -1.235
H -0.009 -3.539 -3.799
H -0.137 -1.356 -5.254
H 1.060 0.164 2.378

Changing bonds at start, saddle and product (Å; atoms numbered as listed): O12–H22 0.96, 1.28, 2.24; C3–H22 2.36, 1.36, 1.09